Calculated reaction energies (gas phase, no zero-point energy; relative to separate molecules; products apart, ions in contact; closed-shell steps only; from a machine-learned potential)

C[BH:3]C.c1cc([C:1]#[N:2])ccn1>>C[B:3](C)/[N:2]=[CH:1]\c1ccncc1
broken B3–H4; formed C1–H4, N2–B3
ΔE = -39.6 ± 0.8 kcal/mol

C(c1ccnc[cH:2]1)#[N:1].C[BH:3]C>>C[B:3](C)[N:1]=C=C1C=CN=C[CH2:2]1
broken B3–H4; formed N1–B3, C2–H4
ΔE = -5.8 ± 0.8 kcal/mol

C[BH:3]C.N#C[c:1]1cc[n:2]cc1>>C[B:3](C)[C:1]1(C#N)C=C[NH:2]C=C1
broken B3–H4; formed C1–B3, N2–H4
ΔE = -5.4 ± 0.8 kcal/mol

CB[CH3:3].N#Cc1c[cH:2]nc[cH:1]1>>CB[CH2:3][CH:1]1C=N[CH2:2]C=C1C#N
broken C3–H4; formed C1–C3, C2–H4
ΔE = +7.8 ± 0.8 kcal/mol

C(c1ccnc[cH:2]1)#[N:1].C[BH:3]C>>C[B:3](C)[CH:2]1C=NC=CC1=C=[NH:1]
broken B3–H4; formed N1–H4, C2–B3
ΔE = +19.0 ± 0.8 kcal/mol

CB[CH3:3].N#Cc1c[cH:1]nc[cH:2]1>>CB[CH2:3][CH:1]1C=C(C#N)[CH2:2]C=N1
broken C3–H4; formed C1–C3, C2–H4
ΔE = +6.6 ± 0.8 kcal/mol

---

C=[N+:1](CC(OC)=[O:3])[CH3:2]>>C=[N:1]C/C(=[O+]/C)[O:3][CH3:2]
broken N1–C2; formed C2–O3
ΔE = +27.4 ± 0.6 kcal/mol

C=[N+](C)[CH2:1]C(OC)=[O:2]>>C=[N+](C)/[CH:1]=C(\OC)[OH:2]
broken C1–H3; formed O2–H3
ΔE = +16.7 ± 0.6 kcal/mol

C=[N+:1](CC(=O)[O:3]C)[CH3:2]>>C=[N:1]CC(=O)[O+:3](C)[CH3:2]
broken N1–C2; formed C2–O3
ΔE = +45.5 ± 0.6 kcal/mol

C=[N+:1](C)[CH2:2]C(OC)=[O:3]>>C/[O+]=C1/[CH2:2][O:3]1.C=[N:1]C
broken N1–C2; formed C2–O3
ΔE = +73.2 ± 0.6 kcal/mol

---

CN(O)S[CH:1]=[NH:2].ClC1O[CH:4]=C[CH2:3]1>>CN(O)S[C@@H:1]([NH2:2])[C@H:4]1C=[CH:3][C@H](Cl)O1
broken C3–H5; formed C1–C4, N2–H5
ΔE = -17.9 ± 0.8 kcal/mol

CN(SC=N)[OH:1].ClC1C[CH:2]=[CH:3]O1>>CN(SC=N)[O:1][C@H:3]1O[C@@H](Cl)C[CH2:2]1
broken O1–H4; formed O1–C3, H4–C2
ΔE = -24.2 ± 0.8 kcal/mol

CN(SC=N)[OH:1].ClC1C[CH:2]=[CH:3]O1>>CN(SC=N)[O:1][C@H:2]1C[C@H](Cl)O[CH2:3]1
broken O1–H4; formed O1–C2, H4–C3
ΔE = -15.6 ± 0.8 kcal/mol

---

OB(O)[C:1]#[N:2].[OH2:3]>>OB(O)[C:1](=[NH:2])[OH:3]
broken O3–H4; formed C1–O3, N2–H4
ΔE = -4.2 ± 0.4 kcal/mol

OB(O)[C:1]#[N:2].[OH2:3]>>OB(O)/[CH:1]=[N:2]/[OH:3]
broken O3–H4; formed C1–H4, N2–O3
ΔE = +35.8 ± 0.4 kcal/mol

---

C=C(C)C(=C/[NH2:1])/C(CC)=[N:2]/C>>C=C(C)/C(C=[NH:1])=C(\CC)[NH:2]C
broken N1–H3; formed N2–H3
ΔE = +0.1 ± 0.8 kcal/mol

---

C=[CH:2][O:3]C.N#C[SiH3:1]>>C=[CH2:2].C[O:3][SiH2:1]C#N
broken Si1–H4, C2–O3; formed Si1–O3, H4–C2
ΔE = -33.3 ± 0.5 kcal/mol

C(#[N:1])[SiH3:2].CO[CH:4]=[CH2:3]>>CO[CH2:4][CH2:3][N:1]=C=[SiH2:2]
broken Si2–H5; formed N1–C3, H5–C4
ΔE = +26.1 ± 0.5 kcal/mol

CO[CH:5]=[CH2:4].[C:1](#[N:2])[SiH3:3]>>CO[CH:5]([C:1]1=[N:2][SiH2:3]1)[CH3:4]
broken Si3–H6; formed C1–C5, N2–Si3, H6–C4
ΔE = +4.0 ± 0.5 kcal/mol

CO[CH:3]=[CH2:2].N#C[SiH3:1]>>CO[CH:3]([SiH2:1]C#N)[CH3:2]
broken Si1–H4; formed Si1–C3, H4–C2
ΔE = -24.4 ± 0.5 kcal/mol

C=C[O:2][CH3:3].N#C[SiH3:1]>>C=C[O:2][SiH2:1]C#N.[CH4:3]
broken Si1–H4, O2–C3; formed Si1–O2, H4–C3
ΔE = -42.1 ± 0.5 kcal/mol

C(=[CH2:3])[O:4][CH3:5].[SiH3][C:1]#[N:2]>>[SiH3]/[C:1](=[N:2]/[CH3:5])[CH2:3]C=[O:4]
broken O4–C5; formed C1–C3, N2–C5
ΔE = -6.0 ± 0.5 kcal/mol

---

O[BH2:3].c1ccc(C[C:1]#[N:2])cc1>>O[BH:3]/[N:2]=[CH:1]/Cc1ccccc1
broken B3–H4; formed C1–H4, N2–B3
ΔE = -29.2 ± 0.8 kcal/mol

N#CC[c:1]1cccc[cH:2]1.O[BH2:3]>>N#CC[C:1]1([BH:3]O)C=CC=C[CH2:2]1
broken B3–H4; formed C1–B3, C2–H4
ΔE = +1.2 ± 0.8 kcal/mol

N#CCc1cc[cH:2][cH:1]c1.O[BH2:3]>>N#CCC1=C[CH:1]([BH:3]O)[CH2:2]C=C1
broken B3–H4; formed C1–B3, C2–H4
ΔE = +2.0 ± 0.8 kcal/mol

N#CCc1c[cH:1]cc[cH:2]1.O[BH2:3]>>N#CCC1=C[CH2:1]C=C[CH:2]1[BH:3]O
broken B3–H4; formed C1–H4, C2–B3
ΔE = +0.1 ± 0.8 kcal/mol

N#CC[c:1]1cc[cH:2]cc1.O[BH2:3]>>N#CC[C@@H:1]1C=C[C@@H:2]([BH:3]O)C=C1
broken B3–H4; formed C1–H4, C2–B3
ΔE = +1.1 ± 0.8 kcal/mol

---

C/N=C1\N=C[C:3]1=[O:4].C=[C:1]=NN=[C:2]=C>>C=[C:1]1N=N[C:2](=C)[C:3]2(C=N/C2=N\C)[O:4]1
formed C1–O4, C2–C3
ΔE = -42.6 ± 0.9 kcal/mol

---

C[C@H:1]1N=C[C@:2]1(C)N=N>>C/[CH:1]=N/C=[C:2](\C)N=N
broken C1–C2
ΔE = -13.3 ± 0.6 kcal/mol

---

C1=N[P:1]2NC[CH:2]2O1>>[CH-]1N=[P:1]NC[CH:2]=[O+]1
broken P1–C2
ΔE = +38.5 ± 2.1 kcal/mol

N1=[CH:1]OC2[P:2]1[NH:3][CH2:4]2>>N1=[P:2]C([CH:4]=[NH:3])O[CH2:1]1
broken P2–N3, C4–H5; formed C1–H5
ΔE = +18.9 ± 0.5 kcal/mol

C1=[N:1][P:2]2N[CH2:3][CH:4]2[O:5]1>>C([NH:1][P:2]12=[CH:4][CH:3]1N2)=[O:5]
broken C3–H6, C4–O5; formed N1–H6, P2–C3
ΔE = -2.8 ± 0.5 kcal/mol

---

C[N+](=[CH2:3])[O-:4].ClC[C:1]#[N:2]>>CN1[CH2:3][N:2]=[C:1](CCl)[O:4]1
formed C1–O4, N2–C3
ΔE = -26.6 ± 0.6 kcal/mol

C=[N+:3](C)[O-:4].ClC[C:1]#[N:2]>>C=[N+:3](C)/[N:2]=[C:1](/CCl)[O-:4]
broken N3–O4; formed C1–O4, N2–N3
ΔE = -30.5 ± 0.6 kcal/mol

---

F[B:3](F)[F:4].N#CC[C:1]#[N:2]>>N#CC/[C:1](=[N:2]/[B:3](F)F)[F:4]
broken B3–F4; formed C1–F4, N2–B3
ΔE = +10.3 ± 0.6 kcal/mol

F[B:2](F)[F:3].N#C[CH2:1]C#N>>N#C[CH:1](C#N)[B:2](F)F.[FH:3]
broken C1–H4, B2–F3; formed C1–B2, H4–F3
ΔE = +35.6 ± 0.6 kcal/mol